Isomers, calculated energies in kcal/mol (electronic energies, gas phase; best shapes found; ±0.6 kcal/mol)

C=C1OC[C@@H](S)[C@@H]1C  0.0
C=C1OC[C@H](C)[C@H]1S  0.3
C[C@H]1[C@H]2CO[C@]1(C)S2  6.4
C=C(OC)C(C)C=S  18.7
C=C(CC)OCC=S  19.5
C/C=C(/C)OCC=S  21.9

---

F[C@@H]1CC[C@H](Br)O1  0.0
F[C@H]1CO[C@@H](Br)C1  7.8
O=CCCC(F)Br  7.8
OC(F)C/C=C/Br  11.2
F[C@@H]1C[C@H](CBr)O1  17.7

---

CC1(Br)C=NOCO1  0.0
BrCC1C=NOCO1  6.3
C/C(=C/N=O)OCBr  26.2

---

CC(CO)(CO)C(F)=S  0.0
C/C(CO)=C(/F)SCO  8.2
C[C@@]1([C@H](F)SCO)CO1  17.1